Dissociation, calculated barrier (electronic energies, gas phase; closed-shell steps only)

(barrier; eV)
OC[Br+]CCC1CCC1 → BrCCC1CCC1.C=[OH+]: 0.56 ± 0.03
Cc1ccc(CC(N)([O-])F)cc1 → NC(=O)F.[CH2-]c1ccc(C)cc1: 0.86 ± 0.04
C[C@H]1[C@@H]([C@](C)(N)Br)N1C → CC(=[NH2+])[C@@H]1[C@H](C)N1C.[Br-]: 0.99 ± 0.03
CC1(ON)CCN1C(Cl)=C=O → CC1=[N+](C(Cl)=C=O)CC1.N[O-]: 2.76 ± 0.10